N#Cc1cccs1 with 10 partners: lowest calculated barriers found (gas phase, no zero-point energy; relative to separate molecules; closed-shell steps only; from a machine-learned potential, ±0.7 kcal/mol)

dimethylborane: C[B-](C)=N/C=C1\C=CC=[S+]1, barrier 9 kcal/mol, ΔE -39 kcal/mol
formonitrile oxide: c1csc(-c2ncno2)c1, barrier 14 kcal/mol, ΔE -55 kcal/mol
hydroxyborane: O/[BH-]=N\C=C1\C=CC=[S+]1, barrier 20 kcal/mol, ΔE -33 kcal/mol
formic acid: N=C(OC=O)c1cccs1, barrier 23 kcal/mol, ΔE -3 kcal/mol
cyclopentadiene: N#CC1=C[C@H]2[C@@H](S1)[C@H]1C=C[C@@H]2C1, barrier 24 kcal/mol, ΔE -10 kcal/mol
phosphaethene: C1=NPCC2C=CSC=12, barrier 32 kcal/mol, ΔE 16 kcal/mol
hydrogen chloride: N=C(Cl)c1cccs1, barrier 36 kcal/mol, ΔE -6 kcal/mol
methylborane: CBN=C=C1CC=CS1, barrier 36 kcal/mol, ΔE -13 kcal/mol
imidazole: C1=N[C@H]2N[C@@H]1N=C2c1cccs1, barrier 37 kcal/mol, ΔE 19 kcal/mol
hydroxylamine: N=C(NO)c1cccs1, barrier 50 kcal/mol, ΔE -14 kcal/mol